Addition, calculated barrier and reaction energy (gas phase, electronic energies; relative to separate molecules; closed-shell steps only)

barrier, reaction energy in kJ/mol
- C1=CSCPC1.N=c1cnsnc1 → NC1(C2C=CPCS2)C=NSN=C1: 100 ± 4, -47 ± 4
- CC(=N)CC=O.S=CC1=NS1 → CC(=N)/C=C/OC1(C=S)NS1: 113 ± 3, -63 ± 3
- C=NC(C)CN.CC/C=C/CF → CCC(CCF)C/N=C(/C)CN: 142 ± 4, -104 ± 4
- O=c1cnos1.[SiH3]N1CC1 → C1=NOSC1O[SiH2]N1CC1: 155 ± 3, -141 ± 3
- C/C(O)=C(/N)Br.C=C1CPC1C → C=C(O)[C@](N)(Br)[C@]1(C)CP[C@@H]1C: 171 ± 4, -80 ± 4
- C1N=NCS1.ClC1N=CCO1 → Cl[C@H]1N[C@H](N2CSC=N2)CO1: 128 ± 3, -94 ± 3
- C=NC1(S)CS1.CC(S)CC#N → C=N[C@]1(SC(=N)C[C@@H](C)S)CS1: 194 ± 4, -29 ± 4
- C=CC(=O)CBr.O=C=C(F)NO → C=C/C(=C\Br)OC(=O)C(F)NO: 115 ± 4, -158 ± 4
- C#CPOC.SCSCBr → C=C(POC)SCSCBr: 201 ± 9, -144 ± 3
- BrC1=CCN1.C/N=C(/Cl)C=N → C/N=C(/Cl)C(N)N1CC=C1Br: 170 ± 3, -84 ± 3
- CC1NN1CP.O=CC1=CCP1 → C[C@]1([C@@H]2CP/C2=C/O)NN1CP: 241 ± 4, -70 ± 4
- C=C([SiH3])C=N.OC1=[BH-]C1=[SH+] → C/C([SiH3])=C\N[B-]1=C(O)C1=[SH+]: 130 ± 3, -201 ± 3
- CC(C)=NO.FC1C=CSC1 → CC(C)(N=O)[C@H]1C[C@H](F)CS1: 142 ± 3, -24 ± 3
- C#C/C=C(\F)Br.CN(O)C=O → C#CCC(F)(Br)ON(C)C=O: 217 ± 3, -94 ± 3
- NCC(Cl)C=O.OCC#CC=S → NC[C@H](Cl)[C@H](O)C(=C=CO)C=S: 140 ± 4, -86 ± 4